Lowest calculated barriers found (gas phase, electronic energies; relative to separate molecules; products apart, ions in contact; closed-shell steps only; from a machine-learned potential)

reaction, barrier, reaction energy (kJ/mol)
O=C1[C@@H]2O[C@]12NO>>O=CC([O-])=C=[NH+]O,52 ± 2,-139 ± 2
O=C1[C@@H]2O[C@]12NO>>O=C=C(C=O)NO,136 ± 2,-246 ± 2
OCC1=COC1.SC1=NCNO1>>OCC1=COC1.S=C1NCNO1,96 ± 4,-33 ± 4
CSN(CN)C(C)(C)C>>C=S.CC(C)(C)NCN,225 ± 3,+74 ± 3
CSN(CN)C(C)(C)C>>C=N.CSNC(C)(C)C,237 ± 3,+69 ± 3
CSN(CN)C(C)(C)C>>CSN(CN)CC(C)C,424 ± 3,+3 ± 3
C/N=C(\C(C)=O)C(C)CO>>C/C=C(/NC)C(C)=O.C=O,150 ± 3,+88 ± 3
C/N=C(\C(C)=O)C(C)CO>>CN/C(C(C)=O)=C(/C)CO,280 ± 3,+21 ± 3
C/N=C(\C(C)=O)C(C)CO>>C=[NH+]/C(=C(/C)[O-])C(C)CO,289 ± 3,+68 ± 3
C/N=C(\C(C)=O)C(C)CO>>C=C(O)/C(=N\C)C(C)CO,298 ± 3,+40 ± 3
C/N=C(\C(C)=O)C(C)CO>>C/C=C/O.CN=C=C(C)O,310 ± 3,+198 ± 3
C/N=C(\C(C)=O)C(C)CO>>C.C/N=C1\C(=O)OCC1C,315 ± 3,-19 ± 3
C/N=C(\C(C)=O)C(C)CO>>C.C=NC(=C=O)C(C)CO,347 ± 3,+128 ± 3
CC(=O)/C=C/[C@@H]1C[C@H]1C(F)F>>C=C(/C=C\CC(C)=O)C(F)F,257 ± 9,-4 ± 3
CC(=O)/C=C/[C@@H]1C[C@H]1C(F)F>>CC(=O)/C=C/C/C=C/C(F)F,258 ± 9,-10 ± 3
CC(=O)/C=C/[C@@H]1C[C@H]1C(F)F>>C=C(O)/C=C/[C@@H]1C[C@H]1C(F)F,287 ± 3,+48 ± 3
CC(=O)/C=C/[C@@H]1C[C@H]1C(F)F>>CC(=O)C/C=C/CC=C(F)F,297 ± 3,+15 ± 3
C=C=C(N)SC(C)C>>C=CC.C=CC(N)=S,162 ± 2,-23 ± 2
C=C=C(N)SC(C)C>>CC#CN.CC(C)=S,185 ± 2,+85 ± 2
C=C=C(N)SC(C)C>>C=C(C(N)=S)C(C)C,261 ± 2,-129 ± 2
C=C=C(N)SC(C)C>>C=C=C=N.CC(C)S,271 ± 9,+123 ± 2
C=C=C(N)SC(C)C>>CC(=C=N)SC(C)C,273 ± 3,-42 ± 2
C=CC(O)(F)CCC>>C=CC(=O)CCC.F,165 ± 2,+30 ± 2
C=CC(O)(F)CCC>>C/C=C(/O)F.C=CC,264 ± 2,+117 ± 2
C=CC(O)(F)CCC>>C=C=C(O)CCC.F,269 ± 2,+136 ± 2
C=CC(O)(F)CCC>>C/C=C(\O)F.C=CC,269 ± 2,+115 ± 2
C=CC(O)(F)CCC>>CCCC(=O)C(C)F,330 ± 2,-28 ± 2
C=CC(O)(F)CCC>>C=C.CCCC(=O)F,352 ± 2,+24 ± 2
C=CC(O)(F)CCC>>C=C=C(F)CCC.O,359 ± 2,+152 ± 2
C=CC(O)(F)CCC>>C=CC(=O)F.CCC,359 ± 2,+19 ± 2
C=CC(O)(F)CCC>>C[C@@H]1CC[C@](O)(F)C1,422 ± 3,-73 ± 2
NC(=O)/C=C\[C@@H]1C[C@@H]1CC(=O)O>>N/C(O)=C/C=C1/CC1CC(=O)O,177 ± 4,+117 ± 4
NC(=O)/C=C\[C@@H]1C[C@@H]1CC(=O)O>>N=C(O)/C=C\[C@@H]1C[C@@H]1CC(=O)O,186 ± 4,+49 ± 4
NC(=O)/C=C\[C@@H]1C[C@@H]1CC(=O)O>>NC(=O)C/C=C/C/C=C/C(=O)O,197 ± 4,-25 ± 4
NC(=O)/C=C\[C@@H]1C[C@@H]1CC(=O)O>>C[C@H]1C[C@H]1/C=C\C(N)=O.O=C=O,319 ± 4,-22 ± 4
C[Si](C)(C)/C=C\[C@@H]1C[C@@H]1C(N)=O>>C[C@@H](/C=C\[Si](C)(C)C)[C@H]1OC1=N,312 ± 4,+139 ± 4
CC[C@@H]1C[C@H]1/C=C\OC(C)=O>>C=C(/C=C\COC(C)=O)CC,267 ± 9,-18 ± 2
NOCC1N=N1>>C=CON.N#N,122 ± 2,-242 ± 2
NOCC1N=N1>>C=C[N+]#N.N[O-],226 ± 9,+100 ± 9
NOCC1N=N1>>NO[C@@H]1[C@@H]2NN12,252 ± 2,+105 ± 2
CC(=O)N/C=C/[C@@H]1C[C@H]1[Si](C)(C)C>>C.C[Si](C)(C)[C@@H]1C[C@H]1/C=C/N=C=O,364 ± 4,+67 ± 4